Isomers by computed energy, kJ/mol (gas phase, electronic energies; best shapes found; ±3 kJ/mol)

CC(C)C[C@H]1C[C@@H](O)NC1=O  0
CC(C)CC(CC=O)C(N)=O  25
C[C@H](CC=O)C[C@@H](C)C(N)=O  35
CC(C)C[C@H]1C[C@@H](O)OC1=N  65
CC(C)CC1=C(N)OC(O)C1  94
CC(C)C[C@H]1C=CO[C@]1(N)O  109
CC(C)C/C(CC=O)=C(/N)O  119